Computed activation energies (gas phase, no zero-point energy; closed-shell steps only)

O=[N+]([O-])OCCCCBr
1. O=CCCCBr.O=NO; Ea = 46.1 ± 0.7 kcal/mol
2. C=CCCBr.O=[N+]([O-])O; Ea = 52.1 ± 0.6 kcal/mol
3. ON1OCCC(CBr)O1; Ea = 68.1 ± 2.1 kcal/mol
4. [O-][N+]1(Br)OCCCCO1; Ea = 74.0 ± 0.7 kcal/mol
5. O=[N+]1OCCCCO1.[Br-]; Ea = 76.8 ± 0.8 kcal/mol

CSCCCCN=[N+]=[N-]
1. CSCCCC=N.N#N; Ea = 41.8 ± 2.1 kcal/mol
2. C=NCCCSC.N#N; Ea = 44.1 ± 2.1 kcal/mol
3. C=CCCSC.[N-]=[N+]=N; Ea = 45.6 ± 0.6 kcal/mol
4. C=N/N=N\CCCSC; Ea = 77.8 ± 0.6 kcal/mol
5. C=C.CSCCN=[N+]=[N-]; Ea = 99.7 ± 0.7 kcal/mol

CS(=O)(=O)OCCCCCl
1. C=CCCCl.CS(=O)(=O)O; Ea = 46.6 ± 0.7 kcal/mol
2. C=CCCOS(C)(=O)=O.Cl; Ea = 61.0 ± 0.7 kcal/mol
3. C=S(=O)(O)OCCCCCl; Ea = 69.1 ± 0.7 kcal/mol
4. CS(=O)O.O=CCCCCl; Ea = 80.9 ± 0.7 kcal/mol

CCCCCCON=O
1. CCCCCC=O.N=O; Ea = 43.0 ± 0.6 kcal/mol
2. CCCC(CCO)N=O; Ea = 67.2 ± 0.7 kcal/mol
3. C=CCCCC.O=NO; Ea = 68.9 ± 0.6 kcal/mol

CP(C)(=O)CCCCC=O
1. CP1(C)(O)CCCC=CO1; Ea = 36.2 ± 0.7 kcal/mol
2. CP(C)(O)=CCCCC=O; Ea = 60.8 ± 0.7 kcal/mol
3. CP1(C)(O)CC1CCC=O; Ea = 70.5 ± 0.7 kcal/mol
4. C=CCC=O.C=P(C)(C)O; Ea = 83.5 ± 0.7 kcal/mol
5. C.C/[P+]([O-])=C/CCCC=O; Ea = 98.0 ± 0.7 kcal/mol
6. C.C=[P+]([O-])CCCCC=O; Ea = 98.9 ± 0.7 kcal/mol
7. C=CC=O.CCP(C)(C)=O; Ea = 104.6 ± 0.7 kcal/mol

CCCCCO[N+](=O)[O-]
1. CCCCC=O.O=NO; Ea = 46.0 ± 0.7 kcal/mol